Computed reactions and their energies (electronic energies, gas phase; reactants and products apart; closed-shell steps only; machine-learned potential, ±0.7 kcal/mol)

CNC(C)C#CC(=[CH2:1])[OH:2]>>CNC(C)C#CC([CH3:1])=[O:2]
broken O2–H3; formed C1–H3
ΔE -10.1 kcal/mol

CC([C:2]#CC(O)=[CH2:1])[NH:3]C>>CC1[C:2](=C=C(O)[CH3:1])[N:3]1C
broken N3–H4; formed C1–H4, C2–N3
ΔE 16.3 kcal/mol

C=C([OH:1])[C:2]#[C:3]C(C)NC>>C=C1[O:1]/[C:2]1=[CH:3]/C(C)NC
broken O1–H4; formed O1–C2, C3–H4
ΔE 18.3 kcal/mol

C=[C:1](C#C[CH:3](C)NC)[OH:2]>>C=[C:1]=C=C=[C:3](C)NC.[OH2:2]
broken C1–O2, C3–H4; formed O2–H4
ΔE 25.5 kcal/mol

CNC(C)C#C[C:2](=[CH2:1])[OH:3]>>CNC(C)C#C[C:2]#[CH:1].[OH2:3]
broken C1–H4, C2–O3; formed O3–H4
ΔE 26.4 kcal/mol

C=C(O)[C:1]#[C:2]C(C)[NH:3]C>>C=C(O)/[CH:1]=[C:2]1\C(C)[N:3]1C
broken N3–H4; formed C1–H4, C2–N3
ΔE 0.7 kcal/mol


C/C(=N/C#N)[C:1](C)([OH:2])[F:3]>>C/C(=N/C#N)[C:1](C)=[O:2].[FH:3]
broken C1–F3, O2–H4; formed F3–H4
ΔE 9.1 kcal/mol

CC(F)(/[C:1](C)=N\C#[N:2])[OH:3]>>C[C@]1(F)[C@:1](C)(N=C=[NH:2])[O:3]1
broken O3–H4; formed C1–O3, N2–H4
ΔE 15.6 kcal/mol

C/[C:1](=N/C#N)[C:2](C)(F)[OH:3]>>C/[CH:1]=N/C#N.C[C:2](F)=[O:3]
broken C1–C2, O3–H4; formed C1–H4
ΔE 3.7 kcal/mol

C/C(=N/C#N)[C:1](F)([CH3:2])[OH:3]>>C/C(=N/C#N)[C:1](F)=[O:3].[CH4:2]
broken C1–C2, O3–H4; formed C2–H4
ΔE 9.9 kcal/mol


CC[C:1](CNN(C)[CH3:3])=[C:2]=O>>CC[C:1]1([CH:2]=O)CNN(C)[CH2:3]1
broken C3–H4; formed C1–C3, C2–H4
ΔE -18.3 kcal/mol

CCC(=C=O)[CH2:1][NH:2][N:3](C)C>>CCC(=C=O)[CH:1]=[NH:2].C[NH:3]C
broken C1–H4, N2–N3; formed N3–H4
ΔE -9.0 kcal/mol

CCC(C[NH:3]N(C)C)=[C:1]=[O:2]>>CCC1=[C:1]([OH:2])[N:3](N(C)C)C1
broken N3–H4; formed C1–N3, O2–H4
ΔE 10.3 kcal/mol

CCC(=C=O)C[NH:1][N:2](C)[CH3:3]>>CCC(=C=O)C[NH2:1].C[N:2]=[CH2:3]
broken N1–N2, C3–H4; formed N1–H4
ΔE -3.7 kcal/mol


O[C:1]1=[CH:2]S1.S[C@]1([OH:3])C[C@@H]1Cl>>O[C@@:1]1([O:3][C@@]2(S)C[C@@H]2Cl)S[CH2:2]1
broken O3–H4; formed C1–O3, C2–H4
ΔE -53.0 kcal/mol